Loss of fluoromethane, calculated barrier and reaction energy (electronic energies, gas phase; products apart, ions in contact; closed-shell steps only; machine-learned potential)

(barrier, reaction energy; eV)
CC(=O)CC(O)CF>>CC(=O)CC=O.CF  3.98 ± 0.02  0.83 ± 0.02
O=C(CF)CC(O)OC(F)(F)F>>CF.O=C1CC(OC(F)(F)F)O1  3.78 ± 0.04  0.78 ± 0.04
C/C=C/[S+](C)[B-](F)(F)F>>C/C=C/SB(F)F.CF  3.37 ± 0.03  1.69 ± 0.03
COC(F)C#CCF>>CF.O=CC#CCF  3.48 ± 0.02  0.52 ± 0.02
CCSC(F)(CPC)OC>>CCSC(=O)CPC.CF  3.31 ± 0.03  -0.09 ± 0.03
C/[O+]=C\F>>C#[O+].CF  1.92 ± 0.01  0.74 ± 0.01